Calculated reaction path (gas phase, electronic energies; from a machine-learned potential, ±2 kJ/mol)

C/C(=C\C#N)B(O)O → C=C(C=C=N)B(O)O ([1,5] hydrogen shift)

14
reactant, positions in Å
C -0.55 0.80 -0.84
C 0.08 0.02 0.06
C -0.65 -0.43 1.31
C -1.90 1.24 -0.66
N -2.99 1.59 -0.50
B 1.55 -0.46 -0.23
O 2.46 0.31 -0.89
O 2.00 -1.69 0.15
H -0.06 1.11 -1.76
H -0.84 0.43 1.95
H -0.07 -1.14 1.89
H -1.61 -0.87 1.07
H 2.14 1.19 -1.07
H 1.33 -2.23 0.57

14
transition state, 255 kJ/mol above the reactant
C -0.39 0.89 -0.95
C 0.16 0.15 0.11
C -0.57 -0.17 1.27
C -1.73 1.14 -0.72
N -2.58 0.82 0.07
B 1.56 -0.54 -0.16
O 2.60 0.15 -0.67
O 1.78 -1.85 0.11
H 0.08 1.01 -1.91
H -1.10 0.61 1.80
H -0.19 -0.95 1.91
H -2.13 -0.15 0.56
H 2.41 1.08 -0.79
H 1.00 -2.31 0.43

14
product, 107 kJ/mol relative to the reactant
C -0.58 0.38 -0.82
C 0.24 -0.28 0.21
C -0.28 -0.69 1.38
C -1.70 1.02 -0.54
N -2.65 1.73 -0.25
B 1.79 -0.41 -0.06
O 2.44 0.46 -0.87
O 2.55 -1.39 0.50
H -0.28 0.34 -1.86
H -1.34 -0.61 1.61
H 0.34 -1.11 2.16
H -3.56 1.28 -0.22
H 1.88 1.16 -1.19
H 2.03 -2.01 1.00

Changing bonds at start, saddle and product (Å; atoms numbered as listed): C3-H12 1.09, 1.71, 4.14; N5-H12 3.22, 1.17, 1.02